Lowest calculated barriers found (gas phase, no zero-point energy; products apart; closed-shell steps only; machine-learned potential)

CC(=C=O)CCl

| product | barrier (kJ/mol) | reaction energy (kJ/mol) |
|---|---|---|
| C=C(C)C(=O)Cl | 145 ± 2 | -55 ± 2 |
| C/C(C=O)=C\Cl | 269 ± 2 | -20 ± 2 |
| O=C1CC1CCl | 311 ± 2 | 84 ± 2 |
| CC1=C(O)C1Cl | 398 ± 2 | 135 ± 2 |
| OC1=C(CCl)C1 | 412 ± 2 | 172 ± 2 |

O=C=C(CC1CCC1)C1CO1

| product | barrier (kJ/mol) | reaction energy (kJ/mol) |
|---|---|---|
| O=C/C=C(\C=O)CC1CCC1 | 153 ± 2 | -102 ± 2 |
| CC(=O)C(=C=O)CC1CCC1 | 255 ± 9 | -154 ± 2 |
| O=C=C(CC=O)CC1CCC1 | 257 ± 9 | -89 ± 2 |
| O=C1[C@@H]([C@H]2CO2)C[C@@H]2CC[C@H]12 | 264 ± 2 | -94 ± 2 |
| C=C.C=CCC(=C=O)C1CO1 | 285 ± 9 | 94 ± 2 |

O=C=C(Br)CCF

| product | barrier (kJ/mol) | reaction energy (kJ/mol) |
|---|---|---|
| O=C(F)C1(Br)CC1 | 224 ± 2 | -66 ± 2 |
| O=C[C@]1(Br)C[C@@H]1F | 239 ± 2 | 23 ± 2 |
| C=CC(Br)=C=O.F | 263 ± 2 | 39 ± 2 |
| O=C/C(Br)=C/CF | 282 ± 2 | -21 ± 2 |
| C=CF.OC#CBr | 338 ± 2 | 246 ± 2 |

CS(=O)(=O)C(=C=O)CO

| product | barrier (kJ/mol) | reaction energy (kJ/mol) |
|---|---|---|
| C=O.CS(=O)(O)=C=C=O | 185 ± 3 | 215 ± 3 |
| CS(=O)(O)=C1COC1=O | 229 ± 3 | 121 ± 3 |
| C=O.CS(=O)(=O)C#CO | 250 ± 3 | 252 ± 3 |
| C=O.CS(=O)(=O)C=C=O | 284 ± 3 | 92 ± 3 |
| CS(=O)(=C=C=O)OCO | 299 ± 3 | 147 ± 3 |
| CS(=O)(=O)C1COC1=O | 302 ± 3 | -47 ± 3 |
| CS(=O)(O)=C1C(=O)C1O | 333 ± 3 | 270 ± 3 |
| C=S1(=O)OC(=O)C1CO | 348 ± 3 | 147 ± 3 |

N#CCC(F)=C=O

| product | barrier (kJ/mol) | reaction energy (kJ/mol) |
|---|---|---|
| N#C/C=C(\F)C=O | 256 ± 2 | -64 ± 2 |
| N#C/C=C/F.[C-]#[O+] | 290 ± 2 | -66 ± 2 |
| F.N#CC=C=C=O | 295 ± 2 | 53 ± 2 |
| O=C1N=CC=C1F | 315 ± 2 | -59 ± 2 |
| N#CC1C(O)=C1F | 403 ± 2 | 137 ± 2 |

CC(=O)OC(=C=O)CO

| product | barrier (kJ/mol) | reaction energy (kJ/mol) |
|---|---|---|
| CC1(O)OCC(=C=O)O1 | 202 ± 2 | 39 ± 2 |
| CC1OC(=O)/C(=C\O)O1 | 245 ± 2 | -86 ± 2 |
| C=O.CC(=O)OC#CO | 250 ± 2 | 240 ± 2 |
| C=O.CC(=O)OC=C=O | 260 ± 2 | 83 ± 2 |
| CC(=O)O.O=C=C=CO | 260 ± 2 | 21 ± 2 |
| C=C1OC(=O)C(CO)O1 | 274 ± 2 | -50 ± 2 |
| CC(=O)OC1=C(O)OC1 | 300 ± 2 | 58 ± 2 |

CC#CCC(=C=O)C#N

| product | barrier (kJ/mol) | reaction energy (kJ/mol) |
|---|---|---|
| C=C=C(C)N=C=C=C=O | 212 ± 3 | 83 ± 3 |
| C=C=C(C)OC#CC#N | 231 ± 3 | 160 ± 3 |

O=C=C([SiH3])CC(=O)O

| product | barrier (kJ/mol) | reaction energy (kJ/mol) |
|---|---|---|
| O=C1CC([SiH3])C(=O)O1 | 194 ± 2 | -70 ± 2 |
| O=C1OC(O)C=C1[SiH3] | 212 ± 2 | 4 ± 2 |
| O=C=C1CC(O)O[SiH2]1 | 218 ± 2 | -78 ± 2 |
| O=C1CC([SiH3])=C(O)O1 | 242 ± 3 | 0 ± 2 |
| O=C1OC(O)CC1=[SiH2] | 290 ± 2 | 77 ± 2 |
| C=C([SiH3])[C]O.O=C=O | 316 ± 3 | 231 ± 2 |
| CC([SiH3])=C=O.O=C=O | 324 ± 2 | -23 ± 2 |